[1,2] shift of a group, calculated (gas phase, electronic energies; closed-shell steps only)

reaction energy, barrier in kcal/mol
- C=C=C(C)BC1(F)COCO1 → C=C=C(C)[BH-](F)C1=[O+]COC1: -11.4 ± 0.8, 6.7 ± 0.8
- CC1=CC(=O)C1(Cl)N=O → CC1=CC(=O)[N+]([O-])=C1Cl: -24.6 ± 0.6, 12.8 ± 0.6
- C1C[C@H]2SS[C@@H]12 → S=S1C2CCC21: 11.6 ± 0.4, 40.5 ± 2.0
- CC1C=CN(N)S1 → CC1C=C[N-][NH2+]S1: 23.8 ± 0.6, 43.4 ± 2.1
- [BH3-][SH+]CP(C)C → [BH3-][SH+]P(=C)(C)C: 14.6 ± 0.4, 51.0 ± 0.4
- C=C=C(OC)P(CC)NO → C=C=C(OC)P(=N)(O)CC: -53.8 ± 0.7, 54.9 ± 2.1
- NC/C=C/C=C\C=C/[N+](=O)[O-] → NC/C=C/C=C\C=C/ON=O: -1.0 ± 0.8, 57.2 ± 0.8
- OCPCCCl → C=[PH](O)CCCl: -1.3 ± 0.4, 67.3 ± 0.4
- O=CCCSCF → [CH2-][S+](F)CCC=O: 31.5 ± 0.5, 67.3 ± 0.5